Computed reactant, transition state and product (electronic energies, gas phase; ±3 kJ/mol)

CC(C)[C@@]1(C)S[C@@]1(C)S → C=C(S)C(C)(S)C(C)C

Reactant (Å):
C 1.2 -1.7 1.2
C 0.3 -0.5 1.1
C 0.8 0.7 1.8
C -0.0 -0.2 -0.4
C 1.2 0.2 -1.2
S -1.1 -1.4 -1.3
C -1.4 0.3 -0.8
C -1.5 1.3 -1.9
S -2.6 0.7 0.4
H 2.2 -1.5 0.9
H 0.8 -2.6 0.7
H 1.3 -2.0 2.3
H -0.7 -0.8 1.5
H 0.9 0.5 2.8
H 0.1 1.5 1.7
H 1.8 1.0 1.4
H 2.0 -0.4 -1.0
H 1.5 1.2 -0.9
H 1.0 0.2 -2.3
H -0.8 1.2 -2.7
H -2.5 1.3 -2.4
H -1.4 2.3 -1.5
H -2.8 -0.5 0.9

Transition state (Å), 225 kJ/mol above it:
C 1.1 -1.8 1.0
C 0.1 -0.6 1.0
C 0.5 0.5 1.9
C -0.1 -0.1 -0.5
C 1.2 0.5 -1.0
S -0.7 -1.5 -1.6
C -1.3 0.8 -0.7
C -1.4 1.3 -2.0
S -2.6 1.1 0.4
H 2.1 -1.5 0.8
H 0.8 -2.6 0.3
H 1.1 -2.2 2.0
H -0.9 -1.1 1.3
H 0.5 0.1 2.9
H -0.1 1.3 1.9
H 1.6 0.8 1.7
H 2.0 -0.2 -0.9
H 1.5 1.4 -0.5
H 1.1 0.7 -2.1
H -1.3 0.0 -2.4
H -2.4 1.8 -2.2
H -0.6 1.7 -2.5
H -2.2 0.2 1.3

Product (Å), at 19 kJ/mol:
C 1.2 -1.6 1.2
C 0.1 -0.5 1.0
C 0.5 0.8 1.7
C -0.2 -0.2 -0.5
C 1.1 0.2 -1.3
S -0.8 -1.8 -1.2
C -1.3 0.8 -0.7
C -1.1 2.0 -1.3
S -2.8 0.6 0.2
H 2.2 -1.2 0.9
H 1.0 -2.5 0.7
H 1.2 -1.8 2.3
H -0.8 -0.9 1.4
H 0.6 0.6 2.8
H -0.3 1.5 1.7
H 1.4 1.2 1.4
H 1.8 -0.6 -1.2
H 1.5 1.1 -0.9
H 0.9 0.3 -2.3
H -1.2 -1.3 -2.4
H -1.9 2.7 -1.4
H -0.2 2.2 -1.8
H -2.9 -0.8 -0.0

Bond lengths, start to saddle to product (Å; atoms in order): S6-C7 1.82, 2.54, 2.73; C8-H20 1.08, 1.31, 3.43; S6-H20 2.97, 1.82, 1.34